Easiest reactions found, calculated (gas phase, electronic energies; products apart; closed-shell steps only; from a machine-learned potential)

**CC(=O)NCOC(=N)Cc1ccco1**
  C=NC(C)=O.NC(=O)Cc1ccco1   activation energy 115 ± 4 kJ/mol, ΔE = 63 ± 4 kJ/mol
  CC(=O)NCO.N=C=Cc1ccco1   activation energy 343 ± 4 kJ/mol, ΔE = 147 ± 4 kJ/mol
  C.N=C(Cc1ccco1)OCN=C=O   activation energy 371 ± 4 kJ/mol, ΔE = 83 ± 4 kJ/mol  (loss of methane)

---

**CC#CCC(=N)OCN(C)C**
  C=C=CC.CN(C)COC#N   activation energy 249 ± 3 kJ/mol, ΔE = 114 ± 3 kJ/mol
  CC#CCC#N.CN(C)CO   activation energy 283 ± 3 kJ/mol, ΔE = 55 ± 3 kJ/mol
  CC#CCC=N.CN(C)C=O   activation energy 304 ± 3 kJ/mol, ΔE = 7 ± 3 kJ/mol
  CC#C/C=C(\N)OCN(C)C   activation energy 352 ± 3 kJ/mol, ΔE = 12 ± 3 kJ/mol
  CC#CC.CN(C)COC#N   activation energy 437 ± 3 kJ/mol, ΔE = 97 ± 3 kJ/mol

---

**COCCOC(=N)CCCO**
  COCCOC(N)CCC=O   activation energy 256 ± 3 kJ/mol, ΔE = 24 ± 3 kJ/mol
  COCCO.N=C1CCCO1   activation energy 266 ± 3 kJ/mol, ΔE = 26 ± 3 kJ/mol
  COCCO.N#CCCCO   activation energy 286 ± 3 kJ/mol, ΔE = 39 ± 3 kJ/mol
  COCC=O.N[C]CCCO   activation energy 381 ± 3 kJ/mol, ΔE = 238 ± 3 kJ/mol
  C.N=C(CCCO)OCC=O   activation energy 383 ± 9 kJ/mol, ΔE = 11 ± 3 kJ/mol  (loss of methane)
  C=O.CCC(=N)OCCOC   activation energy 418 ± 3 kJ/mol, ΔE = 83 ± 3 kJ/mol  (loss of formaldehyde)

---

**C#CCC(=N)OCc1ccncc1**
  C=C=C.N#COCc1ccncc1   activation energy 243 ± 4 kJ/mol, ΔE = 119 ± 4 kJ/mol
  C#C/C=C(/N)OCc1ccncc1   activation energy 277 ± 4 kJ/mol, ΔE = 39 ± 4 kJ/mol  ([1,3] hydrogen shift)
  C=C1CC(OCc2ccncc2)=N1   activation energy 385 ± 4 kJ/mol, ΔE = -12 ± 4 kJ/mol
  C#CC.N#COCc1ccncc1   activation energy 440 ± 4 kJ/mol, ΔE = 114 ± 4 kJ/mol

---

**CC(=N)OCCCl**
  C=CCl.CC(N)=O   activation energy 208 ± 2 kJ/mol, ΔE = 21 ± 2 kJ/mol
  CC(=O)NCCCl   activation energy 240 ± 2 kJ/mol, ΔE = -73 ± 2 kJ/mol  ([1,3] shift of a group)
  CC#N.OCCCl   activation energy 274 ± 2 kJ/mol, ΔE = 41 ± 2 kJ/mol
  C=COC(C)=N.Cl   activation energy 286 ± 2 kJ/mol, ΔE = 76 ± 2 kJ/mol  (loss of hydrogen chloride)
  C=C(N)OCCCl   activation energy 303 ± 2 kJ/mol, ΔE = 53 ± 2 kJ/mol  ([1,3] hydrogen shift)
  CC(=N)OC(C)Cl   activation energy 318 ± 2 kJ/mol, ΔE = -10 ± 2 kJ/mol
  C.N#COCCCl   activation energy 448 ± 2 kJ/mol, ΔE = 114 ± 2 kJ/mol  (loss of methane)

---

**COC(=N)CB(O)O**
  C=C=N.COB(O)O   activation energy 200 ± 2 kJ/mol, ΔE = 48 ± 2 kJ/mol
  CNC(=O)CB(O)O   activation energy 258 ± 2 kJ/mol, ΔE = -78 ± 2 kJ/mol  ([1,3] shift of a group)
  CO.N#CCB(O)O   activation energy 284 ± 2 kJ/mol, ΔE = 46 ± 2 kJ/mol  (loss of methanol)
  COC(C)=N.O=BO   activation energy 289 ± 2 kJ/mol, ΔE = 110 ± 2 kJ/mol
  CB(O)O.COC#N   activation energy 449 ± 3 kJ/mol, ΔE = 127 ± 2 kJ/mol